Lowest calculated barriers found (gas phase, no zero-point energy; reactants and products apart; closed-shell steps only; machine-learned potential)

Reactant: C=C(S)C(C)(N)N
Product: CC(=S)C(C)(N)N
Reaction energy: -3.1 ± 0.5 kcal/mol
Barrier: 54.0 ± 0.5 kcal/mol

Reactant: C=C(S)C(C)(N)N
Product: C=C(S)C(C)=N.N
Reaction energy: +9.2 ± 0.5 kcal/mol
Barrier: 58.5 ± 0.5 kcal/mol

Reactant: C=C(S)C(C)(N)N
Product: C=CS.CC(=N)N
Reaction energy: +11.4 ± 0.5 kcal/mol
Barrier: 68.8 ± 0.5 kcal/mol

Reactant: C=C(S)C(C)(N)N
Product: C=C(N)C(=C)S.N
Reaction energy: +14.7 ± 0.5 kcal/mol
Barrier: 72.2 ± 0.5 kcal/mol

Reactant: C=C(S)C(C)(N)N
Product: C[C@]1(N)N[C@@]1(C)S
Reaction energy: +10.5 ± 0.5 kcal/mol
Barrier: 72.8 ± 0.5 kcal/mol

Reactant: C=C(S)C(C)(N)N
Product: C[C@@]1(N)N[C@@]1(C)S
Reaction energy: +10.1 ± 0.5 kcal/mol
Barrier: 73.2 ± 0.5 kcal/mol

Reactant: CS[C@@]1(C)CC[C@H](C)C1
Product: CC1=CCC(C)C1.CS
Reaction energy: +20.2 ± 0.6 kcal/mol
Barrier: 61.6 ± 0.7 kcal/mol

Reactant: CS[C@@]1(C)CC[C@H](C)C1
Product: C.CSC1(C)CC=CC1
Reaction energy: +19.6 ± 0.6 kcal/mol
Barrier: 93.0 ± 2.1 kcal/mol

Reactant: CCOC(F)OCN
Product: C=N.CCOC(O)F
Reaction energy: +18.0 ± 0.6 kcal/mol
Barrier: 47.3 ± 0.6 kcal/mol

Reactant: CCOC(F)OCN
Product: C=N.CCOC=O.F
Reaction energy: +18.2 ± 0.6 kcal/mol
Barrier: 47.9 ± 0.6 kcal/mol

Reactant: CCOC(F)OCN
Product: C=C.NCOC(O)F
Reaction energy: +18.1 ± 0.6 kcal/mol
Barrier: 72.7 ± 0.6 kcal/mol

Reactant: CCOC(F)OCN
Product: CCF.NCOC=O
Reaction energy: +1.3 ± 0.6 kcal/mol
Barrier: 77.5 ± 0.6 kcal/mol

Reactant: CCOC(F)OCN
Product: CCNCOC(O)F
Reaction energy: -0.6 ± 0.6 kcal/mol
Barrier: 81.2 ± 0.6 kcal/mol

Reactant: CP(C)#CC=O.Cc1nc(P)co1
Product: CC1=N[C@@]2(P)[C@@H](O1)[C@@]2(C=O)P(C)C
Reaction energy: -45.0 ± 0.9 kcal/mol
Barrier: 1.6 ± 0.9 kcal/mol

Reactant: CP(C)#CC=O.Cc1nc(P)co1
Product: CP(#CC=O)CC1(C)N=C(P)CO1
Reaction energy: -5.7 ± 0.9 kcal/mol
Barrier: 60.5 ± 0.9 kcal/mol